Computed reactions, easiest found (gas phase, electronic energies; reactants and products apart; from a machine-learned potential)

Start: C=CC(=C)OC.OB(O)c1ccco1
1. C=C[C@]1(OC)C[C@H]2C=C[C@]1(B(O)O)O2; barrier 1.33 ± 0.04 eV, ΔE +0.04 ± 0.04 eV  ([4+2] cycloaddition)


Start: C=COC.COC=O
1. COC(CC=O)OC; barrier 2.07 ± 0.01 eV, ΔE -0.27 ± 0.01 eV
2. COC1CC1.O=CO; barrier 2.34 ± 0.01 eV, ΔE +0.05 ± 0.01 eV
3. CCC(OC)OC=O; barrier 3.23 ± 0.01 eV, ΔE -1.27 ± 0.01 eV
4. COC(=O)C(C)OC; barrier 3.26 ± 0.01 eV, ΔE -1.11 ± 0.01 eV  (addition)
5. C=COCC=O.CO; barrier 3.56 ± 0.02 eV, ΔE +0.65 ± 0.01 eV


Start: B.CC(=O)c1ccco1
1. Bc1ccco1.CC=O; barrier 0.79 ± 0.03 eV, ΔE -0.53 ± 0.03 eV
2. CC(=O)C1[BH2-][O+]=CC=C1; barrier 1.00 ± 0.03 eV, ΔE -1.49 ± 0.03 eV
3. CC1=[O+][BH2-]C12C=CCO2; barrier 1.09 ± 0.03 eV, ΔE -0.45 ± 0.03 eV
4. C/C(O)=C1\[O+]=C[C@H]2[BH2-][C@@H]12; barrier 1.49 ± 0.03 eV, ΔE -0.14 ± 0.03 eV
5. CC(=O)[C@H]1C=C[C@@H]2[BH2-][O+]21; barrier 2.33 ± 0.03 eV, ΔE -0.48 ± 0.03 eV


Start: CBC.C[Si](C)(C)c1ccco1
1. CB(C)C1C=C([Si](C)(C)C)OC1; barrier 0.55 ± 0.04 eV, ΔE -0.62 ± 0.04 eV  (addition)
2. CB(C)c1coc([Si](C)(C)C)c1.[H][H]; barrier 1.01 ± 0.04 eV, ΔE -0.25 ± 0.04 eV
3. CB(C)c1ccoc1[Si](C)(C)C.[H][H]; barrier 1.21 ± 0.04 eV, ΔE -0.11 ± 0.04 eV
4. CBC(C)(/C=C\C=O)[Si](C)(C)C; barrier 1.99 ± 0.04 eV, ΔE -0.11 ± 0.04 eV